Computed reactant, transition state and product (electronic energies, gas phase; ±0.03 eV)

C=CC[C@H]1CC[C@@H]1C → C=CC.C=CCC=C (retro-[2+2] cycloaddition)

22
reactant, positions in Å
C -2.093 -1.270 -1.741
C -2.348 -0.982 -0.466
C -1.373 -0.399 0.515
C 0.006 -0.105 -0.027
C 0.217 1.089 -0.986
C 1.554 1.370 -0.268
C 1.035 0.544 0.929
C 1.993 -0.354 1.678
H -1.123 -1.092 -2.185
H -2.856 -1.692 -2.378
H -3.342 -1.180 -0.080
H -1.798 0.525 0.922
H -1.288 -1.081 1.368
H 0.447 -1.009 -0.459
H -0.514 1.874 -0.793
H 0.246 0.893 -2.056
H 2.381 0.856 -0.760
H 1.834 2.407 -0.093
H 0.505 1.204 1.622
H 1.466 -0.978 2.401
H 2.518 -1.011 0.985
H 2.740 0.227 2.221

22
transition state, 2.96 eV above the reactant
C -2.345 -1.555 -2.066
C -2.479 -1.334 -0.760
C -1.445 -0.684 0.128
C -0.154 -0.348 -0.530
C 0.285 1.046 -0.827
C 1.590 1.388 -0.083
C 1.448 1.185 1.390
C 2.103 0.076 2.132
H -1.447 -1.267 -2.596
H -3.133 -2.028 -2.634
H -3.394 -1.637 -0.263
H -1.882 0.219 0.563
H -1.267 -1.362 0.972
H 0.498 -1.162 -0.824
H -0.493 1.748 -0.521
H 0.441 1.192 -1.903
H 2.392 0.751 -0.464
H 1.867 2.423 -0.313
H 0.795 1.856 1.934
H 1.378 -0.508 2.707
H 2.612 -0.605 1.452
H 2.842 0.442 2.853

22
product, +0.90 eV relative to the reactant
C -2.687 -2.099 -1.903
C -2.316 -2.093 -0.624
C -1.169 -1.303 -0.057
C -0.281 -0.681 -1.088
C -0.089 0.629 -1.224
C 2.761 2.124 0.541
C 1.877 2.076 1.535
C 1.313 0.814 2.104
H -2.166 -1.507 -2.644
H -3.526 -2.690 -2.237
H -2.873 -2.693 0.088
H -1.559 -0.527 0.607
H -0.575 -1.968 0.576
H 0.232 -1.365 -1.756
H -0.583 1.341 -0.575
H 0.575 1.028 -1.977
H 3.120 1.216 0.073
H 3.143 3.063 0.170
H 1.533 3.006 1.975
H 0.227 0.787 1.996
H 1.723 -0.058 1.598
H 1.530 0.736 3.170

Bond lengths, start to saddle to product (Å; atoms in order): C4–C7 1.55, 2.93, 4.38; C5–C6 1.54, 1.54, 3.67


NCC1C=CC/C1=C/F → C1=CC2CNC=C2C1.F (loss of hydrogen fluoride)

19
reactant, positions in Å
N -0.795 0.825 2.177
C -0.900 -0.365 1.342
C 0.324 -0.519 0.436
C 0.136 -1.691 -0.498
C -0.073 -1.304 -1.757
C -0.016 0.196 -1.907
C 0.501 0.615 -0.548
C 1.150 1.744 -0.318
F 1.688 2.020 0.886
H 0.068 0.814 2.706
H -1.555 0.858 2.843
H -1.012 -1.298 1.910
H -1.787 -0.263 0.714
H 1.209 -0.627 1.069
H 0.114 -2.714 -0.152
H -0.286 -1.966 -2.584
H 0.640 0.516 -2.717
H -1.010 0.601 -2.118
H 1.329 2.528 -1.039

19
transition state, 1.96 eV above the reactant
N -0.496 0.997 1.673
C -0.625 -0.461 1.421
C 0.462 -0.803 0.372
C 0.030 -1.814 -0.659
C -0.089 -1.265 -1.871
C 0.277 0.199 -1.893
C 0.546 0.463 -0.434
C 0.317 1.584 0.296
F 1.401 2.179 1.202
H 0.088 1.212 2.475
H -1.389 1.459 1.779
H -0.538 -0.998 2.364
H -1.607 -0.640 0.989
H 1.373 -1.118 0.896
H -0.145 -2.857 -0.434
H -0.380 -1.808 -2.761
H 1.148 0.348 -2.541
H -0.526 0.814 -2.312
H -0.125 2.483 -0.119

19
product, -0.45 eV relative to the reactant
N -0.477 1.161 1.434
C -0.612 -0.325 1.425
C 0.293 -0.722 0.260
C -0.066 -1.830 -0.695
C -0.045 -1.399 -1.963
C 0.291 0.077 -2.080
C 0.168 0.483 -0.645
C -0.312 1.511 0.048
F 1.624 1.621 2.939
H 0.861 1.512 2.376
H -1.288 1.610 1.839
H -0.308 -0.734 2.385
H -1.646 -0.606 1.211
H 1.322 -0.847 0.623
H -0.238 -2.854 -0.398
H -0.209 -2.025 -2.828
H 1.304 0.208 -2.474
H -0.387 0.620 -2.736
H -0.552 2.511 -0.276

Changing bonds at start, saddle and product (Å; atoms numbered as listed): N1–H10 1.01, 1.01, 1.67; C8–F9 1.35, 1.53, 3.48; N1–C8 3.30, 1.70, 1.44; F9–H10 2.72, 2.07, 0.95